Computed reactions and their energies (gas phase, electronic energies; products apart; closed-shell steps only)

product, reaction energy (kJ/mol)

Start: CC1(C(=O)F)CN(C=O)O1
C/C(C[N+](=O)C=O)=C(/[O-])F	81 ± 9  (ring opening)
CC1(C(=O)F)CNC(=O)O1	-302 ± 3
CC1(C(=O)F)COC=NO1	-42 ± 3  ([1,3] shift of a group)

Start: CN(C)c1ncccn1
CN(C)[C@@]12N=C[C@@H]1C=N2	323 ± 3  (ring closure (ring of 4))
CN1CC12N=CCC=N2	197 ± 3

Start: CC(C)=C=C(O)Cl
CC(C)=C=C=O.Cl	19 ± 2  (loss of hydrogen chloride)
CC(C)=CC(=O)Cl	-153 ± 2  ([1,3] hydrogen shift)
CC(C)(Cl)C#CO	30 ± 2  ([1,3] shift of a group)
C=C(C)/C=C(/O)Cl	-65 ± 2  ([1,3] hydrogen shift)

Start: C[C@H](O)[C@H](NN)[C@@H](O)F
C[C@H](O)[C@@H](C=O)NN.F	53 ± 3  (loss of hydrogen fluoride)
C[C@H](O)C(=N)[C@@H](O)F.N	-56 ± 3  (loss of ammonia)
C[C@H](O)[C-](N[NH3+])[C@@H](O)F	249 ± 3  ([1,3] hydrogen shift)
CC=O.NNCC(O)F	62 ± 3  (loss of acetaldehyde)
CC(O)CNN.O=CF	49 ± 3